Loss of water, calculated barrier and reaction energy (gas phase, electronic energies; products apart; closed-shell steps only; machine-learned potential)

(barrier, reaction energy; kcal/mol)
CC(O)(O)C(N)(O)CN | CC(=O)C(N)(O)CN.O | 43.6 ± 0.6 | 9.5 ± 0.6
CN(C)C(C(=O)O)C(=O)O | CN(C)C1C(=O)OC1=O.O | 55.0 ± 0.7 | 26.7 ± 0.7
C=NOCC(C)(N)O | C=NO/C=C(/C)N.O | 59.6 ± 0.6 | 15.3 ± 0.6
C=CNCO | C=CN=C.O | 59.8 ± 0.3 | 14.2 ± 0.3
C[C@H]1CBC[C@@H]1O | CC1=CCBC1.O | 70.4 ± 0.5 | 9.9 ± 0.5
C/C=C(\O)C(C)CO | C=C(C)/C(O)=C/C.O | 73.9 ± 0.3 | 9.2 ± 0.3
C[C@H]1CCSC[C@@H]1O | CC1=CCSCC1.O | 74.5 ± 0.6 | 12.8 ± 0.6
CCC(O)/C=C(/C)Cl | C=C(Cl)/C=C/CC.O | 82.6 ± 0.6 | 12.3 ± 0.6
COC(C)O/C(O)=C\C=O | COC(C)OC#CC=O.O | 87.7 ± 0.4 | 45.0 ± 0.4